Isomers by computed energy, kcal/mol (gas phase, electronic energies; best shapes found)

C[C@H]1C[C@H](O)C[C@@H]1O  0.0
C[C@H]1C[C@H](O)[C@@H](C)O1  2.5 ± 0.3
C=C[C@@H](O)C[C@H](C)O  13.4 ± 0.3

---

COCC(Br)S[O-]  0.0
CS(=O)C(Br)C[O-]  4.0 ± 0.5
C/S([O-])=C(/Br)CO  5.9 ± 0.5
C/S([O-])=C(\Br)CO  5.9 ± 0.5
C=S([O-])C(Br)CO  6.2 ± 0.5

---

COC1=NCSC1C1=CS1  0.0
COC1=C=C(C=S)SCN1  0.9 ± 0.7
CO/C(C#CC=S)=N/CS  4.2 ± 0.7
COC(=C=CC=S)/N=C\S  7.6 ± 0.7
C=NC(=C=C(S)C=S)OC  11.4 ± 0.7
CO/C(C#CC=S)=[NH+]/C[S-]  33.9 ± 0.8

---

C[C@@]12CCC=C[C@@H]1C2  0.0
C=C1CCC=CCC1  0.1 ± 0.3
C=CC1CCC(=C)C1  1.6 ± 0.3
C=C1CC[C@@H]2C[C@H]2C1  31.4 ± 0.3

---

C=C1CSC(C)C1=C  0.0
C=C(CC)C1=CSC1  13.1 ± 0.6
C=C(C=S)C(=C)CC  14.5 ± 0.6

---

C=C1[C@@]2(NC)C(=O)C=C[C@@]12C  0.0
C#CC1(NC)C(=O)CC=C1C  0.2 ± 0.8
C#C/C(NC)=C(C)/C=C\C=O  15.1 ± 0.8
C#C/C(=N/C)C(=O)C/C=C/C  17.7 ± 0.8

---

C=N[C@@H](C)[C@@H]1CNCS1  0.0
C=N/C(C)=C/CNCS  17.4 ± 0.6
C/N=C(/C)C1CN1CS  26.9 ± 0.6
C=N[C@@H](C)[C@@H]1CN1CS  28.8 ± 0.6
C=N/C(C)=C/C[NH2+]C[S-]  38.0 ± 0.6

---

C=C(CC)N=C=CC  0.0
CC#C/N=C(\C)CC  2.3 ± 0.6
CC#CN/C(C)=C/C  9.6 ± 0.6

---

CC1CN(C)C/C(=N\N)N1[SiH3]  0.0
C/C=C/N(C)C/C(=N\N)N[SiH3]  9.4 ± 0.8
C=CCN(C)C/C(=N\N)N[SiH3]  13.8 ± 0.8

---

CC(=O)[C@@H](F)[C@H]1CCCO1  0.0
CCCO/C=C(\F)C(C)=O  15.5 ± 0.7
CC[C@@H]1O[C@@H]1/C(F)=C(/C)O  26.4 ± 0.7
C=C(O)/C(F)=C/OCCC  27.7 ± 0.7